Easiest reactions found, calculated (gas phase, no zero-point energy; products apart; closed-shell steps only; ±0.5 kcal/mol)

CC[Si](C)(O)NC

| product | barrier (kcal/mol) | reaction energy (kcal/mol) |
|---|---|---|
| CC.CN[Si](C)=O | 60.4 | 31.1 |
| C.CC[Si](=O)NC | 61.2 | 31.6 |
| C=[Si](CC)NC.O | 76.5 | 77.2 |
| C/N=[Si](\C)O.CC | 77.0 | 48.3 |
| C.CC/[Si](O)=N/C | 78.5 | 47.9 |
| C/C=[Si](\C)NC.O | 79.8 | 77.8 |
| C=[Si](O)NC.CC | 87.2 | 53.2 |